Easiest reactions found, calculated (gas phase, no zero-point energy; reactants and products apart; machine-learned potential, ±0.6 kcal/mol)

Start: CCC(C)(Cl)CCO

| product | barrier (kcal/mol) | reaction energy (kcal/mol) |
|---|---|---|
| C/C=C(/C)CCO.Cl | 42.3 | 17.8 |
| C=C(CC)CCO.Cl | 49.9 | 20.2 |
| CC/C(C)=C/CO.Cl | 50.3 | 20.0 |
| C=CC(C)(Cl)CC.O | 70.5 | 11.8 |
| CCC(C)(Cl)CC=O.[H][H] | 92.4 | 24.1 |
| C=O.CCC(C)(C)Cl | 93.7 | 16.8 |


Start: O=CC#CN1CCCN1

| product | barrier (kcal/mol) | reaction energy (kcal/mol) |
|---|---|---|
| O=C/C=[C-]/[N+]1=NCCC1 | 53.0 | 6.7 |
| C=CCNN=C=CC=O | 66.0 | -5.9 |


Start: O=C/C=N\[C@H](O)[C@H](O)[SiH3]

| product | barrier (kcal/mol) | reaction energy (kcal/mol) |
|---|---|---|
| O[C@@H]1C=N[C@@H]([C@H](O)[SiH3])O1 | 34.8 | -13.2 |
| O/C=C\N=C(/O)C(O)[SiH3] | 36.5 | -13.1 |
| O[C@H]1N=CCO[SiH2][C@H]1O | 37.1 | -37.8 |
| O=CC/N=C/O.O=C[SiH3] | 39.2 | 10.1 |
| O[C@H]1NC=CO[SiH2][C@H]1O | 46.2 | -42.6 |
| N=CC=O.O=CC(O)[SiH3] | 47.1 | 8.7 |
| O/C(=N/[C@@H]1CO1)[C@H](O)[SiH3] | 49.0 | 4.5 |


Start: NC1(O)CC=C(O)C1=O

| product | barrier (kcal/mol) | reaction energy (kcal/mol) |
|---|---|---|
| N.O=C1CC=C(O)C1=O | 40.7 | 12.3 |
| C=C/C(O)=C(/[O-])C(=[NH2+])O | 42.5 | 23.2 |
| N=C1CC=C(O)C1=O.O | 55.3 | 10.2 |
| NC1=CC=C(O)C1=O.O | 59.6 | 19.3 |
| N[C@]12CC[C@](O)(O1)C2=O | 62.2 | 19.1 |
| NC1(O)CCC(=O)C1=O | 78.9 | 0.1 |


Start: CC#CC(C)(O)Cl

| product | barrier (kcal/mol) | reaction energy (kcal/mol) |
|---|---|---|
| CC#CC(C)=O.Cl | 31.6 | 5.9 |
| CC(O)=C=C(C)Cl | 37.4 | -0.6 |
| C=C(O)C#CC.Cl | 39.2 | 16.0 |
| C=C=C=C(C)O.Cl | 42.9 | 24.0 |
| CC#CC(O)CCl | 68.7 | 4.0 |
| C/C=C(\Cl)C(C)=O | 70.2 | -25.1 |
| C#CC.CC(=O)Cl | 80.2 | 6.2 |


Start: CCC([SiH3])=S.OCC1CCP1

| product | barrier (kcal/mol) | reaction energy (kcal/mol) |
|---|---|---|
| CC[C@]([SiH3])(S)OC[C@@H]1CCP1 | 23.8 | -13.7 |


Start: CC#C[C@H](CO)[C@H](O)P

| product | barrier (kcal/mol) | reaction energy (kcal/mol) |
|---|---|---|
| C=O.CC=C=CC(O)P | 51.2 | 23.8 |
| CC#CCCO.O=CP | 91.1 | 16.3 |
| C=O.CC#CCC(O)P | 97.1 | 21.1 |


Start: CN/C(N)=C(\Cl)C(C)O

| product | barrier (kcal/mol) | reaction energy (kcal/mol) |
|---|---|---|
| C/C=C(\Cl)C(=N)NC.O | 31.3 | 3.0 |
| C/C=C(/Cl)C(=N)NC.O | 37.4 | 4.5 |
| CNC(=N)[C@H](Cl)[C@H](C)O | 53.0 | -12.0 |
| C[N-]/C([NH3+])=C(\Cl)C(C)O | 53.8 | 43.2 |
| C.CNC(=N)/C(Cl)=C\O | 70.4 | 13.4 |
| CN/C(N)=C(/O)C(C)Cl | 76.0 | -0.2 |